Calculated reactions (electronic energies, gas phase; machine-learned potential, ±0.02 eV)

reaction, barrier (eV)
C=C1CCC(=O)C(=C=C=O)O1 >> O=C1C#CC(=O)CC(=O)CC1  2.13
C=C1CCC(=O)C(=C=C=O)O1 >> C=C1CCC(=O)C#CC(=O)O1  2.48
C=C1CCC(=O)C(=C=C=O)O1 >> C=C1COC(=C)C(=C=C=O)O1  2.82
C=C1CCC(=O)C(=C=C=O)O1 >> C=CC(=C)OC(=C=C=O)C=O  3.44